Calculated reactions, lowest barriers found (gas phase, no zero-point energy; products apart; closed-shell steps only)

CCC/C=C/C(F)F
→ C=C.C=CCC(F)F: barrier 61.3 ± 0.6 kcal/mol, energy change 26.1 ± 0.6 kcal/mol
→ CC/C=C/C=C/F.F: barrier 78.3 ± 0.6 kcal/mol, energy change 16.7 ± 0.6 kcal/mol
→ CCC[C@@H]1[C@@H](F)[C@H]1F: barrier 78.7 ± 2.1 kcal/mol, energy change 22.5 ± 0.6 kcal/mol
→ CCCC=C=CF.F: barrier 81.1 ± 0.6 kcal/mol, energy change 35.9 ± 0.6 kcal/mol
→ FC(F)C1CCCC1: barrier 105.9 ± 0.6 kcal/mol, energy change -16.3 ± 0.6 kcal/mol

C=CCCC(C)=O
→ C=CCOC(=C)C: barrier 50.6 ± 0.3 kcal/mol, energy change 19.8 ± 0.3 kcal/mol
→ C=C1CCC(C)O1: barrier 54.4 ± 0.3 kcal/mol, energy change -1.8 ± 0.3 kcal/mol
→ CC1(O)CC=CC1: barrier 62.1 ± 0.3 kcal/mol, energy change -5.0 ± 0.3 kcal/mol
→ C=C1CCCCO1: barrier 62.8 ± 0.3 kcal/mol, energy change 1.9 ± 0.3 kcal/mol
→ C=CC/C=C(/C)O: barrier 67.1 ± 0.3 kcal/mol, energy change 9.5 ± 0.3 kcal/mol
→ CC1=CCC(C)O1: barrier 67.7 ± 0.3 kcal/mol, energy change -3.3 ± 0.3 kcal/mol
→ CC1=CCCCO1: barrier 67.9 ± 0.3 kcal/mol, energy change -3.2 ± 0.3 kcal/mol
→ C=CCCC(=C)O: barrier 69.0 ± 0.3 kcal/mol, energy change 11.6 ± 0.3 kcal/mol
→ C=CC=C.CC=O: barrier 74.0 ± 0.3 kcal/mol, energy change 26.5 ± 0.3 kcal/mol
→ C=C(C)O.C=C=C: barrier 75.1 ± 0.3 kcal/mol, energy change 45.0 ± 0.3 kcal/mol
→ C[C@]12CC[C@H]1CO2: barrier 76.0 ± 0.3 kcal/mol, energy change 26.8 ± 0.3 kcal/mol
→ CC(=O)CC1CC1: barrier 76.8 ± 0.3 kcal/mol, energy change 6.4 ± 0.3 kcal/mol

CP(C)/C=C/CCO
→ C=CCP(C)C.C=O: barrier 46.9 ± 0.6 kcal/mol, energy change 20.9 ± 0.6 kcal/mol
→ C=C/C=C/P(C)C.O: barrier 68.4 ± 0.6 kcal/mol, energy change 8.8 ± 0.6 kcal/mol
→ CP(C)CC1CCO1: barrier 71.0 ± 0.6 kcal/mol, energy change 9.3 ± 0.6 kcal/mol
→ C.C/P=C/C=C\CO: barrier 93.2 ± 0.6 kcal/mol, energy change 23.7 ± 0.6 kcal/mol
→ CC(O)/C=C/P(C)C: barrier 100.9 ± 0.6 kcal/mol, energy change -1.9 ± 0.6 kcal/mol

COO/C=C/CC(=O)O
→ C=O.O=CCCC(=O)O: barrier 14.0 ± 0.5 kcal/mol, energy change -56.5 ± 0.4 kcal/mol

CN(C)/C=C/CCC#N
→ C=C=NC(C=C)N(C)C: barrier 48.3 ± 0.6 kcal/mol, energy change 35.4 ± 0.6 kcal/mol
→ CN(C)[C@H]1CC[C@H]1C#N: barrier 66.1 ± 0.6 kcal/mol, energy change 7.4 ± 0.6 kcal/mol
→ CN(C)[C@H]1C[C@@H]1CC#N: barrier 80.2 ± 2.1 kcal/mol, energy change 9.7 ± 0.6 kcal/mol
→ CN(C)C1=CCCC1=N: barrier 97.2 ± 0.6 kcal/mol, energy change -3.5 ± 0.6 kcal/mol
→ CN(C)/C=C/C1CC1=N: barrier 113.9 ± 0.7 kcal/mol, energy change 38.4 ± 0.6 kcal/mol

CS(=O)C/C=C\N
→ C[S+](O)[CH-]/C=C\N: barrier 52.5 ± 0.5 kcal/mol, energy change 28.2 ± 0.5 kcal/mol
→ C=CC=N.CSO: barrier 53.3 ± 0.5 kcal/mol, energy change 21.0 ± 0.5 kcal/mol